Calculated reactions, lowest barriers found (electronic energies, gas phase; reactants and products apart; closed-shell steps only; from a machine-learned potential)

product, barrier, reaction energy (kcal/mol)

CC1=C(S)CC1(C)F
C=C(S)/C(C)=C(\C)F	35 ± 1	-1 ± 1
C[C@H]1C(=S)C[C@]1(C)F	50 ± 1	-4 ± 1
C=C1CC(S)=C1C.F	56 ± 1	17 ± 1
CC1=C(C)C(=S)C1.F	56 ± 1	8 ± 1
CC1=CC(S)=C1C.F	63 ± 1	50 ± 1
CC(=C=S)C(C)(C)F	67 ± 1	-2 ± 1

---

CC(=O)/C=C\O.CNC
C/C(O)=C/C(O)N(C)C	24 ± 1	-6 ± 1
CN(C)C(C)(O)/C=C\O	39 ± 1	5 ± 1
CNCC(C)(O)/C=C\O	74 ± 1	-2 ± 1

---

O=C(F)C#CC(Cl)=C1CC1
O=C(F)C=C=C(Cl)C1=CC1	57 ± 1	10 ± 1

---

C#[N+][O-].O/C=C/c1ccc(F)cc1
O/C=C/C1=CC=C(F)[C@H]2ON=C[C@@H]12	19 ± 1	-14 ± 1
[O-][N+]1=C[C@H]2C=C(F)C=CC2=C[C@H]1O	33 ± 2	-13 ± 1
[CH]N(O)O/C=C/c1ccc(F)cc1	86 ± 1	52 ± 1

---

CBC.NC(=O)/C=C/O
CB(C)C(CO)C(N)=O	7 ± 1	-30 ± 1
C.CBO/C=C/C(N)=O	25 ± 1	-33 ± 1
C[BH-](C)[NH2+]C(=O)CC=O	57 ± 1	-15 ± 1

---

Cl.O/C=C/C1CC1
OC(Cl)CC1CC1	24 ± 1	-20 ± 1
OCC(Cl)C1CC1	34 ± 1	-18 ± 1
Cl/C=C/C1CC1.O	56 ± 1	-3 ± 1